Easiest reactions found, calculated (gas phase, no zero-point energy; reactants and products apart; closed-shell steps only)

{"reactant": "CCCOC.O=CO", "reactions_kj_mol": [{"product": "CCCO.COC=O", "reaction_energy": 3, "barrier": 285, "error": 2}, {"product": "CCCOCC(O)O", "reaction_energy": -13, "barrier": 301, "error": 1, "type": "addition"}, {"product": "COCC(C)C=O.O", "reaction_energy": 37, "barrier": 332, "error": 1}, {"product": "CCC(OC)C(O)O", "reaction_energy": -18, "barrier": 338, "error": 1, "type": "addition"}, {"product": "COCCCC=O.O", "reaction_energy": 35, "barrier": 344, "error": 1}, {"product": "COCC(C)C(O)O", "reaction_energy": -10, "barrier": 347, "error": 1, "type": "addition"}]}

* * *

{"reactant": "C#[N+][O-].COCCC(C)=O", "reactions_kj_mol": [{"product": "CC(=O)CC[O+](C)/C=N\\[O-]", "reaction_energy": 116, "barrier": 125, "error": 3, "type": "addition"}, {"product": "COCCC(=O)C/C=N\\O", "reaction_energy": -139, "barrier": 188, "error": 3, "type": "addition"}]}

* * *

{"reactant": "C#[N+][O-].COCc1ccncc1", "reactions_kj_mol": [{"product": "COCC1=CC2ON=CN2C=C1", "reaction_energy": -57, "barrier": 67, "error": 4, "type": "cycloaddition"}, {"product": "COCC1=CC=[N+]=CC1/C=N\\[O-]", "reaction_energy": 87, "barrier": 98, "error": 9, "type": "addition"}, {"product": "COC(/C=N\\O)c1ccncc1", "reaction_energy": -144, "barrier": 206, "error": 9, "type": "addition"}]}

* * *

{"reactant": "C#[N+][O-].COCCC(=O)O", "reactions_kj_mol": [{"product": "COCCC(=O)O/C=N\\O", "reaction_energy": -98, "barrier": 42, "error": 3, "type": "addition"}]}

* * *

{"reactant": "C#[N+][O-].COC", "reactions_kj_mol": [{"product": "COC/C=N\\O", "reaction_energy": -144, "barrier": 209, "error": 2, "type": "addition"}]}

* * *

{"reactant": "C#[N+][O-].CC#CCOC", "reactions_kj_mol": [{"product": "COCc1cnoc1C", "reaction_energy": -337, "barrier": 59, "error": 3, "type": "[3+2] cycloaddition"}, {"product": "C=[N+]([O-])C(C)=C=COC", "reaction_energy": -90, "barrier": 154, "error": 3, "type": "addition"}, {"product": "C=C=C(C)O/N=C\\OC", "reaction_energy": -119, "barrier": 194, "error": 3}, {"product": "CC#CC(/C=N\\O)OC", "reaction_energy": -138, "barrier": 206, "error": 3, "type": "addition"}, {"product": "CC#CCO/C=N\\OC", "reaction_energy": -119, "barrier": 397, "error": 3}]}

* * *

{"reactant": "C#[N+][O-].COCc1ccco1", "reactions_kj_mol": [{"product": "COCc1occc1/C=N\\O", "reaction_energy": -155, "barrier": 96, "error": 3, "type": "addition"}, {"product": "COC(/C=N\\O)c1ccco1", "reaction_energy": -140, "barrier": 214, "error": 3, "type": "addition"}]}

* * *

{"reactant": "C#[N+][O-].COCS", "reactions_kj_mol": [{"product": "C=S.CO/C=N\\O", "reaction_energy": -33, "barrier": 116, "error": 2}, {"product": "O/N=C\\COCS", "reaction_energy": -142, "barrier": 214, "error": 2, "type": "addition"}, {"product": "[CH]N(O)COCS", "reaction_energy": 41, "barrier": 356, "error": 2, "type": "addition"}]}